[1,3] shift of a group, calculated (gas phase, electronic energies; closed-shell steps only; from a machine-learned potential)

barrier, reaction energy in kcal/mol
- CC(N)/C(CCN)=C1\NO1 → C[C@@H](N)[C@@]1(CCN)NC1=O: 11.9 ± 2.2, -47.3 ± 0.7
- CNC1(CNN)CC1 → CN[C-]1CC[NH+](N)C1: 81.9 ± 2.2, 55.1 ± 0.6
- C=C(Br)C1(Cl)[SiH2]CN1N → NN1C[SiH2]C(Cl)=C(Br)C1: 41.8 ± 2.1, -15.9 ± 0.6
- COC1=C(C)[C@@H]2CC[C@H]1C2 → COC1=CCC[C@@H]2C[C@]12C: 61.7 ± 2.0, 7.1 ± 0.4
- O=CN1CCC1=O → O=C1CCN=CO1: 56.4 ± 0.5, -3.0 ± 0.5
- O/N=C\C[SiH3] → C=CN(O)[SiH3]: 51.1 ± 0.4, 4.4 ± 0.3